Partners for C#Cc1ccc(OC)cc1: lowest computed barriers found (electronic energies, gas phase; relative to separate molecules; ±3 kJ/mol)

| partner | products | barrier (kJ/mol) | reaction energy (kJ/mol) |
|---|---|---|---|
| methylborane | CB/C=C/c1ccc(OC)cc1 | -6 | -222 |
| phosphaethene | C#CC1=C[C@@H]2CP[C@H]1C=C2OC | 75 | -43 |
| formic acid | C=C(OC=O)c1ccc(OC)cc1 | 133 | -106 |
| 1,3-butadiene | C#C[C@]12C=C[C@](OC)(C=C1)[C@@H](C=C)C2 | 151 | 43 |
| methyl vinyl ether | C#C[C@]12C=C[C@](OC)(C=C1)[C@@H](OC)C2 | 178 | 44 |
| hydroxyborane | C#CC1=CC(BO)C(OC)=CC1 | 179 | -7 |